Computed reactions and their energies (electronic energies, gas phase; reactants and products apart; closed-shell steps only; ±0.7 kcal/mol)

# COC(Br)=C=C1CNCCO1
→ C=CNCC(=O)/C=C(/Br)OC: energy change -26.1 kcal/mol
→ BrC#CC1CNCCO1.C=O: energy change 17.5 kcal/mol
→ C/C(C(=O)Br)=C1/CNCCO1: energy change -50.2 kcal/mol
→ BrC#CC1=CNCCO1.CO: energy change 14.7 kcal/mol
→ CO/C(Br)=C/C12CN1CCO2: energy change -6.2 kcal/mol
→ C=CNCC(=O)/C=C(\Br)OC: energy change -24.0 kcal/mol
→ CO/C(Br)=C\C12CN1CCO2: energy change -6.2 kcal/mol
→ C=NCC(=C=C(Br)OC)[OH+][CH2-]: energy change 103.0 kcal/mol
# C=C(S)[C@H](C)[C@H](C)CC
→ CC[C@@H](C)[C@@H](C)C(C)=S: energy change -4.3 kcal/mol
→ CC[C@@H](C)[C@@H](C)[C@@H]1CS1: energy change -1.9 kcal/mol
→ C=C=S.CCC(C)CC: energy change 24.7 kcal/mol
→ C=C=C(C)C(C)CC.S: energy change 30.6 kcal/mol
→ C[C@@H]1CC[C@](C)(S)[C@@H]1C: energy change -16.3 kcal/mol
# CC1=C(SCCl)CCC1(N)O
→ CC1=C(SCCl)CCC1=O.N: energy change 1.0 kcal/mol
→ CC1=C(SCCl)CCC1=N.O: energy change 6.7 kcal/mol
→ CC1=C(N)CC=C1SCCl.O: energy change 13.6 kcal/mol
→ CC1=C(O)CC=C1SCCl.N: energy change 18.4 kcal/mol
→ C/C=C(/CCC(N)=O)SCCl: energy change -4.9 kcal/mol
→ CC/C(SCCl)=C(/C)C(N)=O: energy change -3.3 kcal/mol
→ C/C=C(/CCC(=N)O)SCCl: energy change 7.7 kcal/mol
# C/C=C(\C)C(=C=COC)C=O
→ CCC(C)=C=C=COC.[C-]#[O+]: energy change 8.2 kcal/mol
→ C#CC(C=O)/C(C)=C/C.C=O: energy change 16.9 kcal/mol
# CCCN[SiH](CC)CO
→ CCCN[Si]1(CC)CO1.[H][H]: energy change 15.1 kcal/mol
→ CCCN[Si](C)(O)CC: energy change -54.2 kcal/mol
→ CC.CCCN[SiH]1CO1: energy change 10.7 kcal/mol
→ C=CC.CC[SiH](N)CO: energy change 15.3 kcal/mol
→ CC[C@H]1C[Si@@H](CC)N1.O: energy change 3.6 kcal/mol
# CB1SC1C=O.CSc1ccco1
→ CSC1=CC([S+]2B(C)/C2=C\[O-])CO1: energy change 17.0 kcal/mol
→ CSC1(O/C=C2/SB2C)CC=CO1: energy change 10.7 kcal/mol
→ CSC1=CCC(O/C=C2/SB2C)O1: energy change 6.3 kcal/mol
# N[C@]12C[C@@H](F)[C@H]1[C@H]2Cl
→ N[C@@]1(Cl)C=C[C@H](F)C1: energy change -32.7 kcal/mol
→ NC1=C[C@H](F)C[C@H]1Cl: energy change -38.0 kcal/mol
# C#CN1CS1.O=C(Cl)C1BO1
→ Cl/C(O/C=C/N1CS1)=C1/BO1: energy change -5.5 kcal/mol
# CC[C@H]1C[C@@]1(S)Cl
→ CCC1CC1=S.Cl: energy change 22.9 kcal/mol
→ CCCCC(=S)Cl: energy change -12.8 kcal/mol
→ CCC(C)C(=S)Cl: energy change -13.5 kcal/mol
# O=C(O)C1NCO1
→ C=N.O=CC(=O)O: energy change 3.5 kcal/mol
→ C=O.N=CC(=O)O: energy change 1.7 kcal/mol
→ OC1(O)C2OCN21: energy change 37.4 kcal/mol
# C=C(OC)/C(O)=C(/C)Br
→ COC1=C(O)C(C)(Br)C1: energy change 1.9 kcal/mol
→ C=[O+][C-](C)/C(O)=C(/C)Br: energy change 43.8 kcal/mol
# N#CC1CC1.NC(N)(S)C=O
→ NC(N)(S)C(O)N=C=C1CC1: energy change 21.2 kcal/mol
→ N=C(SC(N)(N)C=O)C1CC1: energy change -8.9 kcal/mol
→ NC(N)(S)C1N=C=CCCO1: energy change 13.6 kcal/mol